Isomers, calculated energies in kcal/mol (gas phase, no zero-point energy; best shapes found; ±0.6 kcal/mol)

C=CO[C@@H](C)BO[C@H](Cl)C1CC1 < C=COC(C)BOC1(CCl)CC1 < C=CO[C@@H](C)[BH2-][O+]1[C@H](Cl)C12CC2
0, 5, 73

C/C(S)=C(\O)CNC=O < CC1(S)OCNCC1=O < CC(=O)C(=O)CNCS < C[C@@]12OCNC[C@]1(O)S2 < CC1(S)OCNC=C1O < CC(=S)C(=O)CNCO < C=C(S)C(=O)CNCO < C[C@@]1(S)OCN2C[C@@]21O
0, 11, 13, 16, 18, 20, 21, 34